Addition: 10 computed examples (electronic energies, gas phase; relative to separate molecules; closed-shell steps only; machine-learned potential)

(barrier, reaction energy; kcal/mol)
Cc1ccc(O)o1.FCC1(S)NS1 | C[C@@H]1C=C[C@@](O)([C@H](F)[C@]2(S)NS2)O1 | 57.9 ± 0.9 | -8.3 ± 0.9
O=CC1SC1=O.OC(S)C#CS | O=C1S[C@@H]1COC(=C=S)[C@@H](O)S | 35.8 ± 0.8 | -14.9 ± 0.8
CC1=C(C=O)N1.SCC1NN1 | CC1=C([C@@H](O)N2N[C@@H]2CS)N1 | 33.3 ± 0.8 | -9.4 ± 0.8
Cc1ccc(O)o1.FCC1(S)NS1 | C[C@@]1(S[C@]2(CF)NS2)C=C[C@@H](O)O1 | 30.2 ± 0.9 | -5.7 ± 0.9
C=C([SiH3])C=S.CN1CO1 | CN1OC1C/C([SiH3])=C\S | 43.0 ± 0.6 | -27.4 ± 0.6
Cc1ccc(O)o1.FCC1(S)NS1 | C[C@@]1([C@@H](F)[C@@]2(S)NS2)C=C[C@@H](O)O1 | 58.9 ± 0.9 | -7.8 ± 0.9
C/N=C1N=CC\1=N/F.C=C(CS)NO | C/N=C1\NC(C/C(CS)=N/O)\C1=N/F | 6.5 ± 1.0 | -44.9 ± 1.0
O=C1C=NOC1.S=C=C=NN1NS1 | S=C=C(NN1NS1)OC1=CON=C1 | 24.8 ± 2.2 | -25.2 ± 2.2
C/C(Cl)=C/NO.C=C(Cl)OC | C=C(Cl)[C@@H](NO)[C@@](C)(Cl)OC | 43.5 ± 0.8 | -22.1 ± 0.8
C/N=N/CS.S=CC1=CC1 | C/[N+](=N/CS)C1C/C1=C\[S-] | 14.4 ± 0.7 | 2.4 ± 2.1